Calculated barriers (electronic energies, gas phase; machine-learned potential, ±3 kJ/mol)

**C[Si](C)(C)C(O)CCC(=O)O**

| product | barrier (kJ/mol) |
|---|---|
| C[Si](C)(C)C1CCC(O)(O)O1 | 165 |
| C[Si](C)(C)C1CCC(=O)O1.O | 199 |
| CCC(O)[Si](C)(C)C.O=C=O | 331 |
| C[Si](C)(C)C(O)CC=C=O.O | 335 |
| CCC(=O)O.C[Si](C)(C)C=O | 389 |


**CC(=O)NCC(O)[Si](C)(C)C**

| product | barrier (kJ/mol) |
|---|---|
| C[C@@]1(O)NC[C@@H]([Si](C)(C)C)O1 | 184 |
| C/C(O)=N\CC(O)[Si](C)(C)C | 211 |
| C=C([O-])[NH2+]CC(O)[Si](C)(C)C | 340 |
| C=C=O.C[Si](C)(C)C(O)CN | 341 |
| C.C[Si](C)(C)C(O)CN=C=O | 365 |


**C[Si](C)(C)C(O)CF**

| product | barrier (kJ/mol) |
|---|---|
| C=CO.C[Si](C)(C)F | 170 |
| C=C(O)[Si](C)(C)C.F | 257 |
| CC(=O)[Si](C)(C)C.F | 267 |
| C.C[Si]1(C)OC1CF | 289 |
| CF.C[Si](C)(C)C=O | 365 |
| C[Si](C)(C)C(=O)CF.[H][H] | 387 |
| C=[Si](C)C.OCCF | 397 |


**CC#CCC(O)[Si](C)(C)C**

| product | barrier (kJ/mol) |
|---|---|
| C=C=CC.C[Si](C)(C)C=O | 192 |
| C/C=C1\CC([Si](C)(C)C)O1 | 330 |
| CC#CC.C[Si](C)(C)C=O | 385 |